Isomers, calculated energies in eV (gas phase, electronic energies; best shapes found)

O=C=C1SSCC2=C1[SiH2]CC2  0.00
O=CC(=S)C1=C(C=S)CC[SiH2]1  0.76 ± 0.03
[O+]#C/C=C1\[SiH2]CC\C1=C\S[S-]  0.88 ± 0.03
O=C=C(S)C1=C(C=S)CC[SiH2]1  0.91 ± 0.04
O=CC1=C2[Si@H]3CC[C@@]23CSS1  1.43 ± 0.03
O=C1C2=C3[SiH2]CCC13CSS2  2.18 ± 0.03

---

COC1NCC=C1Cl  0.00
COC1CNC=C1Cl  0.11 ± 0.02
CO/C=N/C/C=C/Cl  0.18 ± 0.02
CO/C=N\C/C=C/Cl  0.33 ± 0.02
CO[C@H]1N2CC[C@@]12Cl  1.32 ± 0.02

---

C=C/C=C(/N)C#N  0.00
C=C/C=C(\N)C#N  0.01 ± 0.02
N#CC(=N)C1CC1  0.38 ± 0.02
N#C[C@]1(N)[C@H]2C[C@H]21  1.45 ± 0.02

---

C=NSC/N=C(/F)C(=O)Br  0.00
C=[N+]([S-])C1(Br)OCN=C1F  0.54 ± 0.03
C=NS/C=N/C(F)=C(\O)Br  0.58 ± 0.03
O=C(Br)N1CN([C]F)CS1  0.59 ± 0.03
C=NC(F)(CN=S)C(=O)Br  0.83 ± 0.09
[O-]/C(Br)=C(/F)N1CN=[S+]C1  1.30 ± 0.09